Isomers by computed energy, kcal/mol (electronic energies, gas phase; best shapes found; machine-learned potential, ±0.9 kcal/mol)

C[C@H]1OC(=O)[C@H](COC(F)(F)F)O1 < CC(=O)OC(C=O)COC(F)(F)F < CC(=O)O/C(=C\O)COC(F)(F)F < CC(=O)O/C(=C/O)COC(F)(F)F < CC1(O)OC=C(COC(F)(F)F)O1 < C=C(O)OC(C=O)COC(F)(F)F
0.0, 4.0, 10.1, 13.0, 15.9, 32.5